Addition, calculated (electronic energies, gas phase; relative to separate molecules; closed-shell steps only)

(barrier, reaction energy; eV)
C=CC(C)Cl.Cl | CC(Cl)CCCl | 1.85 ± 0.02 | -0.89 ± 0.02
CC#CC(C)Cl.Cl | C/C(Cl)=C\C(C)Cl | 1.82 ± 0.02 | -1.32 ± 0.02
C#CC(C)Cl.c1cc[nH]c1 | C=C([C@H]1C=CN=C1)[C@@H](C)Cl | 2.17 ± 0.03 | -0.94 ± 0.03
C1=CCC=C1.CC(Cl)OC(F)(F)F | C[C@](Cl)(OC(F)(F)F)[C@@H]1C=CCC1 | 2.36 ± 0.04 | -0.90 ± 0.04
CC([SiH3])Cl.c1ccoc1 | C[C@H](Cl)[SiH2][C@H]1C=CCO1 | 1.60 ± 0.03 | -0.30 ± 0.03
ClCCc1ccncc1.[SiH4] | [SiH3]C1(CCCl)C=CNC=C1 | 2.64 ± 0.03 | 0.13 ± 0.03